Calculated reaction energies (gas phase, electronic energies; products apart; ±0.7 kcal/mol)

reaction, reaction energy (kcal/mol)
C=C(C)/C(N)=C1/CO1 >> C=C(C)C(=[NH2+])C(=C)[O-]  -14.5
C=C(C)/C(N)=C1/CO1 >> CC1(C)C(N)=C1C=O  -7.2
CC=C=C=CC(NC)OC >> C#C/C=C\C.C/N=C/OC  1.4
CC=C=C=CC(NC)OC >> CC=C=C=C/C=N\C.CO  12.5
CC=C=C=CC(NC)OC >> COC1[CH-]C#CC(C)[NH+]1C  54.2
CC=C=C=CC(NC)OC >> CC=C=C=C=CNC.CO  23.7
CC=C=C=CC(NC)OC >> CCC#C[C@H]1[C@@H](OC)N1C  4.9
CC[C@]1(C#CS)S[C@@H]1O >> CCC(S)(C#CS)C=O  -3.2
CC[C@]1(C#CS)S[C@@H]1O >> CCC(=C=C=S)C(O)S  -3.2
CC[C@]1(C#CS)S[C@@H]1O >> CC[C@]1(C=C=S)S[C@@H]1O  -13.9